Computed reactions and their energies (gas phase, no zero-point energy; products apart; closed-shell steps only; ±4 kJ/mol)

Reactions of NC(=O)c1ccc(C2CCC2)o1
  N=C=O.c1coc(C2CCC2)c1   ΔE = +81 kJ/mol  (loss of isocyanic acid)